Computed reactions, easiest found (electronic energies, gas phase; relative to separate molecules; from a machine-learned potential, ±4 kJ/mol)

product, reaction energy, barrier (kJ/mol)

From C[C@@H]1C(=S)[C@H]1F.N=C1N=NC1=S
CC1=C(S[C@@]2(S)N=NC2=N)[C@H]1F	-95	65  (addition)